Calculated barriers (electronic energies, gas phase; closed-shell steps only; machine-learned potential, ±4 kJ/mol)

Start: COP(=O)(OC)O[C@@H]1CCC[C@@H](O)C1

| product | barrier (kJ/mol) |
|---|---|
| COP1(O)(OC)OC2CCCC1(O)C2 | 304 |

Start: C#CCC(C=C)S/C=C/CCl

| product | barrier (kJ/mol) |
|---|---|
| C=C=CC/C=C/S/C=C/CCl | 149 |